Computed reactions and their energies (gas phase, no zero-point energy; reactants and products apart)

**C=C.C=[N+]=[N-]**
* C1CN=NC1, reaction energy -38.3 ± 0.3 kcal/mol
* C1CC1.N#N, reaction energy -65.8 ± 0.3 kcal/mol
* C=NN1CC1, reaction energy -5.3 ± 0.4 kcal/mol
* C#[N+][N-]CC, reaction energy 1.1 ± 0.4 kcal/mol
**C/C(=C/O)C(=C=S)C(=O)CN**
* C/C(C=O)=C(/C=S)C(=O)CN, reaction energy 1.5 ± 0.8 kcal/mol
**C=COC.c1c[nH]cn1**
* CO[C@H]1C[C@@H]2C=N[C@H]1N2, reaction energy -1.6 ± 0.6 kcal/mol
* CO[C@H]1C[C@@H]2N=C[C@H]1N2, reaction energy -1.2 ± 0.6 kcal/mol
* COCCC1C=NC=N1, reaction energy -5.7 ± 0.6 kcal/mol
* CO/C=C\C1N=CCN1, reaction energy 7.4 ± 0.7 kcal/mol
* C=C(OC)C1C=NCN1, reaction energy 2.4 ± 0.7 kcal/mol